Calculated barriers (electronic energies, gas phase; closed-shell steps only; from a machine-learned potential)

CC1(C/C=C/Br)CO1

| product | barrier (kJ/mol) | kind |
|---|---|---|
| C=CC(Br)CC(C)=O | 241 ± 2 |  |
| C/C(=C/C=C/Br)CO | 248 ± 2 |  |
| C=C(CO)C/C=C/Br | 253 ± 2 |  |
| CC(C=O)C/C=C/Br | 258 ± 9 |  |
| [CH2-]/[O+]=C(/C)C/C=C/Br | 259 ± 9 | ring opening |
| C=C1CO1.C=CCBr | 302 ± 2 |  |

CP1O[C@H]2C[C@]21S

| product | barrier (kJ/mol) | kind |
|---|---|---|
| CC1[O+]=P(C)=C1[S-] | 241 ± 2 |  |